Easiest reactions found, calculated (electronic energies, gas phase; products apart; closed-shell steps only; machine-learned potential)

reactant: O=CC1COCON1
product: O=CNCCOC=O
reaction energy: -64.2 ± 0.6 kcal/mol
barrier: 56.4 ± 0.6 kcal/mol

reactant: O=CC1COCON1
product: O[C@@H]1[C@H]2COCON12
reaction energy: 18.0 ± 0.6 kcal/mol
barrier: 64.1 ± 0.6 kcal/mol

reactant: O=CC1COCON1
product: O/C=C1\COCON1
reaction energy: 8.3 ± 0.6 kcal/mol
barrier: 72.7 ± 0.6 kcal/mol

reactant: O=CC1COCON1
product: C=C(C=O)NOCO
reaction energy: 0.5 ± 0.6 kcal/mol
barrier: 78.4 ± 0.6 kcal/mol

reactant: C[C@@H]1C[C@@]1(C)[C@H](F)NN
product: C[C@@H]1C[C@@]1(C)/C=N\N.F
reaction energy: 8.9 ± 0.6 kcal/mol
barrier: 42.3 ± 0.6 kcal/mol

reactant: CN(C)C(O)(Cl)N=O
product: CN(C)C(=O)N=O.Cl
reaction energy: 1.9 ± 2.1 kcal/mol
barrier: 14.6 ± 0.6 kcal/mol

reactant: CN(C)C(O)(Cl)N=O
product: C=[N+](C)/C(O)=N/[O-].Cl
reaction energy: 20.0 ± 0.6 kcal/mol
barrier: 29.4 ± 0.6 kcal/mol

reactant: CN(C)C(O)(Cl)N=O
product: CNC.O=NC(=O)Cl
reaction energy: 22.4 ± 0.6 kcal/mol
barrier: 40.3 ± 0.6 kcal/mol

reactant: CN(C)C(O)(Cl)N=O
product: C=NC.O/N=C(\O)Cl
reaction energy: 6.7 ± 0.6 kcal/mol
barrier: 57.0 ± 0.6 kcal/mol

reactant: CN(C)C(O)(Cl)N=O
product: CN(Cl)C(C)(O)N=O
reaction energy: 20.7 ± 0.6 kcal/mol
barrier: 85.5 ± 0.6 kcal/mol

reactant: C=C(P)N(C)[C@@H](N)O[C@@H](C)F
product: C/N=C(\C)P.CC(F)OC=N
reaction energy: 10.6 ± 0.8 kcal/mol
barrier: 54.6 ± 0.8 kcal/mol

reactant: C=C(P)N(C)[C@@H](N)O[C@@H](C)F
product: C=C(P)NC.CC(F)OC=N
reaction energy: 13.0 ± 0.8 kcal/mol
barrier: 55.7 ± 0.8 kcal/mol

reactant: C=C(P)N(C)[C@@H](N)O[C@@H](C)F
product: C=COC(N)N(C)C(=C)P.F
reaction energy: 22.3 ± 0.8 kcal/mol
barrier: 56.6 ± 0.8 kcal/mol

reactant: C=C(P)N(C)[C@@H](N)O[C@@H](C)F
product: CN1[C@H](P)C[C@](C)(F)O[C@@H]1N
reaction energy: -16.4 ± 0.8 kcal/mol
barrier: 106.8 ± 0.8 kcal/mol